Lowest calculated barriers found (gas phase, electronic energies; reactants and products apart; closed-shell steps only; machine-learned potential)

reactant: C=C(S)C1(CC)CC1
product: CCC1(C(C)=S)CC1
reaction energy: -19 ± 2 kJ/mol
barrier: 221 ± 2 kJ/mol

reactant: C=C(S)C1(CC)CC1
product: CCC1=C(S)CCC1
reaction energy: -103 ± 2 kJ/mol
barrier: 229 ± 9 kJ/mol

reactant: C=C(S)C1(CC)CC1
product: C=C/C(CC)=C(\C)S
reaction energy: -37 ± 2 kJ/mol
barrier: 257 ± 9 kJ/mol

reactant: C=C(S)C1(CC)CC1
product: SC1CCCC12CC2
reaction energy: -48 ± 2 kJ/mol
barrier: 455 ± 2 kJ/mol

---

reactant: C/C=C(/O)C(C)C(C)(C)OC
product: CCC(=O)C(C)C(C)(C)OC
reaction energy: -47 ± 2 kJ/mol
barrier: 244 ± 2 kJ/mol

reactant: C/C=C(/O)C(C)C(C)(C)OC
product: C/C=C(/O)C(C)=C(C)C.CO
reaction energy: 61 ± 2 kJ/mol
barrier: 284 ± 2 kJ/mol

reactant: C/C=C(/O)C(C)C(C)(C)OC
product: CC=C=O.CCC(C)(C)OC
reaction energy: 70 ± 2 kJ/mol
barrier: 386 ± 2 kJ/mol

reactant: C/C=C(/O)C(C)C(C)(C)OC
product: C.C=C/C(O)=C\C(C)(C)OC
reaction energy: 82 ± 2 kJ/mol
barrier: 394 ± 2 kJ/mol

reactant: C/C=C(/O)C(C)C(C)(C)OC
product: C.C/C=C(O)\C(C)=C(/C)OC
reaction energy: 70 ± 2 kJ/mol
barrier: 456 ± 2 kJ/mol

reactant: C/C=C(/O)C(C)C(C)(C)OC
product: CO[C@@]1(C)C[C@@H](C)[C@@H](O)[C@@H]1C
reaction energy: -49 ± 2 kJ/mol
barrier: 483 ± 2 kJ/mol

---

reactant: C/C(O)=C(\N)O
product: C/C(O)=C(\[NH3+])[O-]
reaction energy: 113 ± 2 kJ/mol
barrier: 167 ± 2 kJ/mol

reactant: C/C(O)=C(\N)O
product: CC(O)=C=N.O
reaction energy: 124 ± 2 kJ/mol
barrier: 283 ± 2 kJ/mol

reactant: C/C(O)=C(\N)O
product: C=C(O)C(N)=O.[H][H]
reaction energy: 29 ± 2 kJ/mol
barrier: 328 ± 2 kJ/mol

reactant: C/C(O)=C(\N)O
product: C=C=C(N)O.O
reaction energy: 136 ± 2 kJ/mol
barrier: 336 ± 2 kJ/mol

reactant: C/C(O)=C(\N)O
product: C.NC(O)=C=O
reaction energy: 131 ± 2 kJ/mol
barrier: 429 ± 2 kJ/mol

---

reactant: C=C1N=NC(=O)ON1
product: N=C1COC(=O)N=N1
reaction energy: -143 ± 2 kJ/mol
barrier: 159 ± 2 kJ/mol

reactant: C=C1N=NC(=O)ON1
product: C=C(N=O)NN=C=O
reaction energy: 30 ± 2 kJ/mol
barrier: 244 ± 2 kJ/mol

reactant: C=C1N=NC(=O)ON1
product: C=C1N=NC2(O)ON12
reaction energy: 28 ± 2 kJ/mol
barrier: 275 ± 2 kJ/mol

reactant: C=C1N=NC(=O)ON1
product: O=C1ONC2=NN1C2
reaction energy: 269 ± 3 kJ/mol
barrier: 311 ± 3 kJ/mol

---

reactant: CN=C=NC(O)/N=N\C#N
product: C/N=C(C#N)/N=C/O.N#N
reaction energy: -307 ± 3 kJ/mol
barrier: 75 ± 3 kJ/mol

reactant: CN=C=NC(O)/N=N\C#N
product: CN=C=NC=O.N#CN=N
reaction energy: 34 ± 3 kJ/mol
barrier: 188 ± 3 kJ/mol

reactant: CN=C=NC(O)/N=N\C#N
product: CN=C=N.N#C/N=N\C=O
reaction energy: 75 ± 3 kJ/mol
barrier: 218 ± 3 kJ/mol

---

reactant: C=C(/N=C(\N)C(=C)N)ON
product: C=C(N)C(=N)/N=C(\C)ON
reaction energy: -42 ± 3 kJ/mol
barrier: 110 ± 3 kJ/mol

reactant: C=C(/N=C(\N)C(=C)N)ON
product: C=C(/N=C(\N)C(C)=N)ON
reaction energy: -22 ± 3 kJ/mol
barrier: 289 ± 3 kJ/mol

---

reactant: C=C(N)/N=C/N=C(C)C
product: CC(=N)/N=C/N=C(C)C
reaction energy: -26 ± 3 kJ/mol
barrier: 257 ± 3 kJ/mol

reactant: C=C(N)/N=C/N=C(C)C
product: C=C(N)/N=C/NC(=C)C
reaction energy: -3 ± 3 kJ/mol
barrier: 283 ± 3 kJ/mol

---

reactant: CN1C/C1=N/C#N
product: C=N/C(C)=N\C#N
reaction energy: -119 ± 2 kJ/mol
barrier: 208 ± 9 kJ/mol

reactant: CN1C/C1=N/C#N
product: C[NH+]1C=C1N=C=[N-]
reaction energy: 120 ± 2 kJ/mol
barrier: 248 ± 2 kJ/mol

reactant: CN1C/C1=N/C#N
product: C=C1N=C=NN1C
reaction energy: 155 ± 9 kJ/mol
barrier: 266 ± 9 kJ/mol

reactant: CN1C/C1=N/C#N
product: CN=C=NC1=NC1
reaction energy: 40 ± 2 kJ/mol
barrier: 333 ± 2 kJ/mol

---

reactant: CC1(F)CP1O.OCC1=NCC1
product: CC(C)(F)P([O-])[N+]1=C(CO)CC1
reaction energy: -115 ± 4 kJ/mol
barrier: 233 ± 4 kJ/mol

---

reactant: CC(N)(N)SC1(C)CN1
product: CC(=N)N.CC1(S)CN1
reaction energy: 41 ± 3 kJ/mol
barrier: 127 ± 3 kJ/mol

reactant: CC(N)(N)SC1(C)CN1
product: CC(=N)SC1(C)CN1.N
reaction energy: 38 ± 3 kJ/mol
barrier: 227 ± 3 kJ/mol

reactant: CC(N)(N)SC1(C)CN1
product: C/N=C(\C)SC(C)(N)N
reaction energy: -44 ± 3 kJ/mol
barrier: 276 ± 3 kJ/mol

---

reactant: C/N=C(\Cl)C[C@@H]1O[C@H](C)S1
product: C/N=C(\Cl)CC=S.CC=O
reaction energy: 49 ± 3 kJ/mol
barrier: 161 ± 3 kJ/mol

reactant: C/N=C(\Cl)C[C@@H]1O[C@H](C)S1
product: C/N=C(\Cl)CC=O.CC=S
reaction energy: 51 ± 3 kJ/mol
barrier: 172 ± 3 kJ/mol

reactant: C/N=C(\Cl)C[C@@H]1O[C@H](C)S1
product: CN/C(Cl)=C/[C@@H]1O[C@H](C)S1
reaction energy: 37 ± 3 kJ/mol
barrier: 295 ± 3 kJ/mol

---

reactant: CC(C/C(F)=C\O)N=N
product: C[C@@H](C[C@H](F)C=O)N=N
reaction energy: -24 ± 3 kJ/mol
barrier: 283 ± 3 kJ/mol

reactant: CC(C/C(F)=C\O)N=N
product: C/C(C/C(F)=C\O)=N/N
reaction energy: -31 ± 3 kJ/mol
barrier: 305 ± 3 kJ/mol